[R]C(Cl)CCC[O-] ([1,2] hydrogen shift): calculated barriers against R (electronic energies, gas phase; closed-shell steps only; lowest routes found; from a machine-learned potential)

R = amino: NC(Cl)CCC[O-] → NC(Cl)CC[CH-]O

| R | barrier (kJ/mol) | reaction energy (kJ/mol) |
|---|---|---|
| 4-aminophenyl | 284 ± 4 | 166 ± 4 |
| methoxycarbonyl | 259 ± 3 | 149 ± 3 |
| 4-chlorophenyl | 283 ± 4 | 154 ± 4 |
| 4-fluorophenyl | 285 ± 4 | 163 ± 4 |
| 4-(trifluoromethyl)phenyl | 273 ± 5 | 175 ± 5 |
| dimethylamino | 249 ± 3 | 146 ± 3 |
| phenoxy | 291 ± 4 | 167 ± 4 |
| benzyl | 273 ± 4 | 163 ± 4 |
| phenyl | 267 ± 4 | 172 ± 4 |
| 2-furyl | 275 ± 3 | 158 ± 3 |
| hydroxymethyl | 304 ± 2 | 167 ± 2 |
| amino | 288 ± 2 | 174 ± 2 |
| 4-methylphenyl | 279 ± 4 | 162 ± 4 |
| fluoro | 265 ± 2 | 156 ± 2 |
| cyclobutyl | 256 ± 3 | 163 ± 3 |